Computed reactions, easiest found (gas phase, electronic energies; reactants and products apart; closed-shell steps only)

**C=C=CC(C)S.CC/C=N/C=N**

| product | barrier (kcal/mol) | reaction energy (kcal/mol) | kind |
|---|---|---|---|
| C=C=C[C@H](C)S[C@H](CC)/N=C\N | 9.4 ± 0.8 | -24.3 ± 0.8 | addition |
| C=C1[C@H](CC)N=CN[C@H]1[C@H](C)S | 23.2 ± 0.8 | -50.5 ± 0.8 | [4+2] cycloaddition |
| C=C=CC(C)SNC/N=C/CC | 71.6 ± 0.9 | -5.8 ± 0.8 | addition |

* * *

**CC(Br)/C=N/C[SiH2]Cl**

| product | barrier (kcal/mol) | reaction energy (kcal/mol) | kind |
|---|---|---|---|
| Br.C=C/C=N/C[SiH2]Cl | 53.5 ± 0.6 | 19.7 ± 0.6 | loss of hydrogen bromide |
| C[C@H](Br)CN1C[Si@@H]1Cl | 55.4 ± 0.6 | 7.2 ± 0.6 |  |
| Br.C/C=C\N=C\[SiH2]Cl | 60.0 ± 0.6 | 21.8 ± 0.6 | loss of hydrogen bromide |

* * *

**NC1=C2CC12S.ONCC1C=C1**

| product | barrier (kcal/mol) | reaction energy (kcal/mol) | kind |
|---|---|---|---|
| NC1=C([C@H]2C[C@@H]2CNO)CC1=S | 13.0 ± 0.9 | -105.2 ± 0.9 |  |
| N=C1[C@@]2(S)C[C@@]12[C@@H]1C[C@@H]1CNO | 15.4 ± 0.9 | -73.2 ± 0.9 | addition |

* * *

**O=C1SN2NC12.SC1=C2CN2C1**

| product | barrier (kcal/mol) | reaction energy (kcal/mol) | kind |
|---|---|---|---|
| O=C(SC1=C2CN2C1)C1NN1S | 31.6 ± 0.8 | -18.3 ± 0.9 |  |

* * *

**CCP(C)OCOC**

| product | barrier (kcal/mol) | reaction energy (kcal/mol) | kind |
|---|---|---|---|
| C=PCC.COCO | 69.9 ± 0.6 | 38.8 ± 0.6 |  |
| C=O.CCP(C)OC | 80.8 ± 0.6 | 17.5 ± 0.6 | loss of formaldehyde |
| CCPC.COC=O | 82.4 ± 0.6 | 11.0 ± 0.6 |  |
| C.CCP(C)OC=O | 93.8 ± 2.1 | -14.1 ± 0.6 | loss of methane |
| CC(C)P(C)OCO | 103.8 ± 2.1 | -10.2 ± 0.6 |  |

* * *

**CC1=CCN=C=C1**

| product | barrier (kcal/mol) | reaction energy (kcal/mol) | kind |
|---|---|---|---|
| C=C/C(C)=C\C#N | 9.9 ± 0.5 | -48.5 ± 0.5 | ring opening |
| CC1=C[C]N=CC1 | 47.4 ± 0.6 | 7.7 ± 0.5 | [1,6] hydrogen shift |
| CC1=CC2=NCC12 | 49.6 ± 0.5 | 25.1 ± 0.5 | ring closure (ring of 4) |
| Cc1ccncc1 | 53.2 ± 0.5 | -73.4 ± 0.5 | [1,5] hydrogen shift |
| CC1=CC=N[C]C1 | 64.3 ± 2.1 | 10.7 ± 0.5 | [1,4] hydrogen shift |